Addition: 25 computed examples (gas phase, no zero-point energy; relative to separate molecules; closed-shell steps only)

barrier in kcal/mol
N=C=C(O)Br.N=CCC1C=C1 | N=CC[C@@H]1C[C@H]1C(=N)C(=O)Br | 7.8 ± 0.8
C=C1NC1(O)F.N#CC1(F)C=N1 | N#C[C@@]1(F)N[C@@H]1CC1=N[C@@]1(O)F | 10.3 ± 0.9
NC(N)(P)S.S=C=NC=S | NC(N)(P)SC(=S)/N=C\S | 16.2 ± 0.7
C1#[N+][N-]CO1.C=C(O)C(=O)S | C=C(O)C(=O)SC1=[NH+][N-]CO1 | 23.3 ± 0.8
N#C[C@@H]1O[C@H]1O.O=C=C=C=CS | N=C(C(=C=C=O)C=S)[C@@H]1O[C@H]1O | 24.3 ± 0.8
NCO/C=C/S.O/N=C/S | NCOCC(S)N(O)C=S | 24.4 ± 0.7
CC/C=C\Cl.O/C=C/P | CCC[C@@H](Cl)[C@@H](O)C=P | 28.6 ± 0.6
C=NSCN=S.CC(=N)CCF | C/C(=C\CF)NCNSCN=S | 29.1 ± 2.2
CC/C=C/N.NPC(N)=O | CC[C@@H](C=N)[C@@](N)(O)PN | 30.8 ± 0.7
CC/C=C\Cl.O/C=C/P | CCC[C@@H](Cl)[C@H](P)C=O | 32.8 ± 0.6
C/N=C(\F)SCl.CBSC#CCl | C=NC(F)(SCl)/C(=C/Cl)SBC | 34.9 ± 0.8
NC(N)(P)S.S=C=NC=S | NC(N)(S)PS/C=N\C=S | 35.1 ± 0.7
C=C1NC1(O)F.N#CC1(F)C=N1 | O[C@@]1(F)N=C1C/N=C/[C@]1(F)C=N1 | 36.4 ± 0.8
N=CSO.SC1C=COC1 | N[C@@H](SO)S[C@H]1C=COC1 | 37.5 ± 0.8
[CH2-][S+](C)C.c1csc(C2CN2)c1 | C[S+](C)C[C@@H]1C=C([C@H]2CN2)S[CH-]1 | 37.8 ± 0.8
NO/C(F)=N\O.OC1CC12CC2 | NO[C@@](F)(NO)O[C@H]1CC12CC2 | 38.3 ± 0.9
CC1(Br)C=C1.N=CC1NO1 | C[C@@]1(Br)C[C@H]1N/C=C1/NO1 | 42.1 ± 0.7
N=C1CNSC1.NN1CC1C=S | N[C@@]1(NN2C[C@H]2C=S)CNSC1 | 43.9 ± 0.9
ClCOc1cnn[nH]1.O=C1SNC1=S | O=C1SN[C@@H]1S[C@H]1N=NN=C1OCCl | 45.9 ± 1.0
NC1=CC(F)N1.Nc1noc(Cl)n1 | N=c1nc(Cl)on1[C@@H]1[C@@H](N)N[C@@H]1F | 48.1 ± 0.9
C=CCP.C[Si@@]1(S)C[C@H]1O | C[Si@@]1(SCCCP)C[C@H]1O | 49.4 ± 0.7
CC=C(Cl)Cl.CCC(C)(C)N | CCC(C)(C)NC(Cl)(Cl)CC | 55.9 ± 0.8
C=CCCNN.CN1CSP1S | CN1CSP1SCCCCNN | 56.4 ± 0.8
C=C(C)B(N)S.CNB(C)C=O | CB(C=O)N(C)CC(C)B(N)S | 60.5 ± 0.9
CC=C(Cl)Cl.CCC(C)(C)N | C[C@H](C(Cl)Cl)[C@H](C)C(C)(C)N | 96.7 ± 0.8